[R]CC(=O)Cl with formic acid: computed barriers against R (gas phase, electronic energies; reactants and products apart; lowest routes found; ±0.03 eV)

R = methylsulfinyl: CS(=O)CC(=O)Cl.O=CO → CS(=O)CC(=O)OC=O.Cl

barrier relative to R = H, reaction energy (eV)
tert-butyl: -0.11, +0.15
trimethylsilyl: -0.11, +0.19
dimethylphosphino: -0.09, +0.13
allyl: -0.01, +0.16
H: 0.00, +0.16
chloromethyl: +0.03, +0.15
chloro: +0.05, +0.18
2-hydroxyethyl: +0.05, +0.16
2-furyl: +0.08, +0.16
acetoxy: +0.16, +0.23
methylsulfinyl: +0.17, +0.12
dihydroxyboryl: +0.20, +0.26
(R = H: 1.43 eV)